Computed reactions, easiest found (electronic energies, gas phase; relative to separate molecules; closed-shell steps only; machine-learned potential, ±0.8 kcal/mol)

product, barrier, reaction energy (kcal/mol)

Reactions of C=NOC1=CC1.COCC(O)P
COCC(P)OCNOC1=CC1	50.3	-6.3

Reactions of O/C=N/CO.O=CCC(O)O
O/C=N/C(O)OCCC(O)O	26.9	-15.8